Isomers, calculated energies in kcal/mol (gas phase, electronic energies; best shapes found)

CC(C#N)/C=N/O  0
C=CC(=N)/C=N\O  16 ± 1
C=CC(=N)/C=N/O  16 ± 1
CC1C(=N)/C1=N\O  50 ± 1
C[C@H]1C(=N)[C@H]1N=O  52 ± 1
C/C=C(\[NH-])C=[N+]=O  54 ± 2

CC1=C(O)C(=O)SC1  0
CC1CSC(=O)C1=O  7 ± 1
C=C(C)C(=O)C(O)=S  25 ± 1
CC(=C=O)CSC=O  29 ± 1
CC1(C(O)=C=O)CS1  48 ± 1

CCN(C)C(F)OC(C)=O  0
CN1CC[C@](C)(O)O[C@H]1F  2 ± 1
CC(=O)CCN(C)C(O)F  8 ± 1
C/C(O)=C/CN(C)C(O)F  18 ± 1
C=C(O)CCN(C)C(O)F  20 ± 1

C/C=C1\CC(=O)CC1C  0
C/C=C1\C=C(O)CC1C  6 ± 1
C/C=C(\C)C(C)C=C=O  23 ± 1
CC[C@]12CC(=O)[C@H]1[C@@H]2C  25 ± 1
C=C[C@]12C[C@@]1(O)C[C@@H]2C  43 ± 1